Substituent effects on [R]c1ccccc1 with hydrogen chloride (addition), calculated (gas phase, no zero-point energy; relative to separate molecules; lowest routes found; machine-learned potential, ±3 kJ/mol)

R = 2-oxopropyl: CC(=O)Cc1ccccc1.Cl → CC(=O)CC1=CC=CC(Cl)C1

R,barrier / kJ/mol,reaction energy / kJ/mol
cyclopropyl,192,+60
fluoromethyl,202,+57
2-oxopropyl,200,+59
carbamoyl,207,+62
trimethylsilyl,198,+58